Lowest calculated barriers found (gas phase, electronic energies; relative to separate molecules; machine-learned potential)

Start: CC1N2CN1C2.O=Cc1ncsn1

| product | barrier (kcal/mol) | reaction energy (kcal/mol) | kind |
|---|---|---|---|
| C=[N+]1CN([C@H]([O-])c2ncsn2)[C@H]1C | 24 ± 2 | -14 ± 1 |  |